Isomers, calculated energies in kcal/mol (gas phase, no zero-point energy; best shapes found; machine-learned potential, ±0.6 kcal/mol)

C/C=C\C=C\C(C)(C)C < C=CC(=C)CC(C)(C)C < C=C(/C=C\C)C(C)(C)C < C=C[C@@H]1C[C@H]1C(C)(C)C
0, 3, 4, 11

C=NCC1=C(CC)SCN1 < CCC12SCN=C1CN2C < C=NC/C([NH+]=C)=C(/[S-])CC
0, 14, 19

C=C=CC/C=C\C ≈ C#CC/C=C/CC < C#C[C@@H]1C[C@H]1CC < C=C1[C@@H]2C(CC)[C@@H]12
0, 0, 5, 17

C=C(/C=C\CBr)C(F)F < FC(F)[C@@H]1C[C@H]1/C=C/Br < F/C=C/C(/C=C/Br)CF ≈ CC(C=C=CBr)C(F)F
0, 6, 11, 11

C/C(=C/C=S)NS < C/C(=C\C=S)NS < C/C(CC=S)=N\S < C=C1CCSN1S < CC1C=CSN1S < C=C1CC(S)N1S
0, 6, 7, 12, 13, 20

C1CC2(CP1)CS2 < C=C1CPCCS1 < C=CPCC(C)=S < C=C1[CH-]PCC[SH+]1
0, 2, 17, 69

CO/C(=C/CF)CBr < C=CC(Br)(CF)OC ≈ CO/C(Br)=C(\C)CF < CO[C@@]1(Br)C[C@H]1CF
0, 2, 2, 10

CC1=CC(N)=C(C)CC1 < C=C1CCC(C)=C(N)C1 < CC1=C(N)[C@@H]2C[C@@H]2CC1
0, 4, 11

C=CCC(C)/C=C/C=C\N < C=CCCC(=C)/C=C/CN < C=CC[C@@H]1C[C@H]1/C=C/CN
0, 6, 16

CC(=O)NC1CC=CC1 < C=C(/C=C\C)NC(C)=O < C=CC(C)/C=N/C(C)=O < C=C[C@@H]1C[C@H]1NC(C)=O < C=C[C@@H]1C[C@H]1NC(=C)O < C=C1N[C@@H]2C[C@H]2CCO1
0, 15, 22, 25, 51, 58